Loss of hydrogen sulfide: 10 computed examples (gas phase, electronic energies; reactants and products apart; closed-shell steps only; machine-learned potential)

barrier, reaction energy in kJ/mol
- C/C(F)=C(\O)Cl.OCS → C=O.CC(F)C(=O)Cl.S: 136 ± 3, -12 ± 3
- N/C(=C/O)C(=S)C(=O)S → N/C(C=O)=C(\[S-])C#[O+].S: 149 ± 3, 91 ± 3
- C/C=C(\C)C(C)(O)S → C/C=C(\C)C(C)=O.S: 167 ± 2, 19 ± 2
- CCC(=S)C(NS)=C(C)C → C=C(C)C(=N)C(=S)CC.S: 191 ± 9, 22 ± 3
- CC(F)(S)/C(=N\O)C(N)(N)S → CC(F)(S)/C(=N\O)C(=N)N.S: 216 ± 3, 31 ± 3
- CC(O)(S)C(=O)PO → CC(=O)C(=O)PO.S: 219 ± 3, 51 ± 2
- CC(S)(CCSCN)NN=O → C=C(CCSCN)NN=O.S: 220 ± 9, 78 ± 3
- CC(=N)C(C)(O)/C(F)=C(/O)S → CC(=N)C(C)(O)C(F)=C=O.S: 239 ± 3, 99 ± 3
- CC(=N)C(P)S → CC(=N)C=P.S: 254 ± 2, 70 ± 2
- CO[C@H](O)[C@@H](C)S → C=CC(O)OC.S: 325 ± 9, 101 ± 2